Lowest calculated barriers found (gas phase, no zero-point energy; machine-learned potential, ±0.04 eV)

From C=CC1C=C(c2ccc(N)cc2)C1

| product | reaction energy (eV) | barrier (eV) |
|---|---|---|
| C=C/C=C\C(=C)c1ccc(N)cc1 | -0.37 | 1.46 |
| C=CC1C=C(C2=CCC(=N)C=C2)C1 | 1.16 | 3.51 |